Easiest reactions found, calculated (electronic energies, gas phase)

{
 "reactant": "[OH+]=C1CN2C[BH-]12",
 "reactions_kcal_mol": [
  {
   "product": "C=C(O)N1BC1",
   "barrier": 38.1,
   "reaction_energy": -16.7,
   "error": 0.4
  },
  {
   "product": "OC1BC=NC1",
   "barrier": 41.2,
   "reaction_energy": -15.8,
   "error": 0.4
  },
  {
   "product": "C1=NC[BH-]2[OH+]C12",
   "barrier": 46.5,
   "reaction_energy": -16.2,
   "error": 0.4
  },
  {
   "product": "OC1C=[N+]2C[BH-]12",
   "barrier": 50.9,
   "reaction_energy": 42.2,
   "error": 0.4,
   "type": "[1,2] hydrogen shift"
  },
  {
   "product": "[CH]N1BC(O)C1",
   "barrier": 56.4,
   "reaction_energy": 27.6,
   "error": 0.5
  },
  {
   "product": "O=C1BCNC1",
   "barrier": 58.2,
   "reaction_energy": -16.0,
   "error": 0.4
  },
  {
   "product": "OC1=C[NH+]2C[BH-]12",
   "barrier": 58.5,
   "reaction_energy": -2.1,
   "error": 0.5,
   "type": "[1,2] hydrogen shift"
  },
  {
   "product": "CN1BC(=O)C1",
   "barrier": 64.3,
   "reaction_energy": -38.1,
   "error": 0.5
  }
 ]
}

---

{
 "reactant": "C=C=C(C)/N=N\\CN=S",
 "reactions_kcal_mol": [
  {
   "product": "C=C1C(C)=[N+]=NCN1[S-]",
   "barrier": 4.6,
   "reaction_energy": -34.9,
   "error": 2.1,
   "type": "ring closure (ring of 6)"
  }
 ]
}